Easiest reactions found, calculated (electronic energies, gas phase; relative to separate molecules; products in contact)

reaction, barrier, reaction energy (kJ/mol)
CC/C=C(\N)O.F/C=C1\OP1 >> CC[C@H](C(N)=O)[C@@]1(CF)OP1  88 ± 3  -264 ± 3
CC/C=C(\N)O.F/C=C1\OP1 >> CC[C@H](C(N)=O)[C@]1(CF)OP1  98 ± 3  -262 ± 3
CC/C=C(\N)O.F/C=C1\OP1 >> CC/C=C(\[NH-])O.FCC1=[PH+]O1  191 ± 9  142 ± 9